Computed reactions, easiest found (electronic energies, gas phase; products apart)

**C#CC(C)(C=O)CCOC**

| product | barrier (kcal/mol) | reaction energy (kcal/mol) | kind |
|---|---|---|---|
| C=C=C(C)C=O.C=COC | 53.7 ± 0.4 | 14.0 ± 0.4 |  |
| C#C/C(C)=C/O.C=COC | 59.8 ± 0.4 | 25.1 ± 0.4 |  |
| C#CC(=C)CCOC.C=O | 79.4 ± 0.5 | 29.5 ± 0.4 | loss of formaldehyde |
| C.C#CC(C)(C=O)CC=O | 92.9 ± 2.0 | -0.2 ± 0.4 | loss of methane |